Lowest calculated barriers found (gas phase, no zero-point energy; reactants and products apart; closed-shell steps only; machine-learned potential)

C=C(Br)N/C(=C(\N)Cl)C(C)O

| product | barrier (kcal/mol) | reaction energy (kcal/mol) | kind |
|---|---|---|---|
| C[C@@H]1O[C@@](C)(Br)N/C1=C(\N)Cl | 56 ± 1 | -23 ± 1 |  |
| C/C(Br)=N/C(=C(\N)Cl)C(C)O | 61 ± 1 | -9 ± 1 | [1,3] hydrogen shift |
| C=CBr.CC(O)C(=N)C(=N)Cl | 63 ± 1 | 12 ± 1 |  |
| Br.CC(O)C1=C(Cl)NCC=N1 | 74 ± 1 | 2 ± 1 | loss of hydrogen bromide |
| C.C=C(Br)N/C(C=O)=C(\N)Cl | 85 ± 1 | 6 ± 1 | loss of methane |

N=C1C=NC=N1

| product | barrier (kcal/mol) | reaction energy (kcal/mol) | kind |
|---|---|---|---|
| [CH]/N=C\N=C=N | 61 ± 1 | 50 ± 1 | ring opening |
| [C-]#[N+]C(=N)C=N | 68 ± 1 | 22 ± 1 |  |
| N#C/C=N\C=N | 68 ± 1 | 8 ± 1 |  |
| NC1=C=NC=N1 | 81 ± 1 | 57 ± 2 | [1,3] hydrogen shift |
| N=C1C=N[C]N1 | 84 ± 1 | 39 ± 1 | [1,2] hydrogen shift |
| NC1=CN=C=N1 | 140 ± 1 | 56 ± 2 | [1,5] hydrogen shift |

CC(S)(Cl)OCCl

| product | barrier (kcal/mol) | reaction energy (kcal/mol) | kind |
|---|---|---|---|
| CC(=S)OCCl.Cl | 30 ± 1 | 3 ± 1 | loss of hydrogen chloride |
| C=C(S)OCCl.Cl | 33 ± 1 | 21 ± 1 | loss of hydrogen chloride |
| CC(=S)Cl.OCCl | 45 ± 1 | 11 ± 1 |  |
| C=C(Cl)OCCl.S | 64 ± 1 | 26 ± 1 | loss of hydrogen sulfide |
| CC(=O)Cl.SCCl | 71 ± 1 | -3 ± 1 |  |
| C.S=C(Cl)OCCl | 88 ± 1 | 13 ± 1 | loss of methane |

NCC#C[SiH3]

| product | barrier (kcal/mol) | reaction energy (kcal/mol) | kind |
|---|---|---|---|
| [NH3+]CC#C[SiH2-] | 64 ± 1 | 63 ± 1 | [1,5] hydrogen shift |
| NC=C=C=[SiH2].[H][H] | 74 ± 1 | 55 ± 1 | loss of hydrogen |
| C#C[SiH3].C=N | 76 ± 1 | 26 ± 1 |  |
| NCC1=C[SiH2]1 | 82 ± 2 | 9 ± 1 |  |
| [SiH3]/C=C1\CN1 | 92 ± 1 | 13 ± 1 |  |

C=C(S)C1CC1.OC1(S)CC=N1

| product | barrier (kcal/mol) | reaction energy (kcal/mol) | kind |
|---|---|---|---|
| O[C@@]1(S)C[C@@H](CC(=S)C2CC2)N1 | 10 ± 1 | -32 ± 1 | addition |
| O[C@@]1(S)C[C@H](CC(=S)C2CC2)N1 | 12 ± 1 | -29 ± 1 | addition |
| O[C@@]1(SC[C@H](S)C2CC2)CC=N1 | 52 ± 1 | -24 ± 1 | addition |
| O[C@@]1(S)C=CN1C[C@H](S)C1CC1 | 53 ± 1 | -8 ± 1 | addition |

CC/C(=C/C(O)O)CCl

| product | barrier (kcal/mol) | reaction energy (kcal/mol) | kind |
|---|---|---|---|
| CC/C(=C/C=O)CCl.O | 47 ± 1 | 8 ± 1 | loss of water |
| CCC(/C=C/O)=C\Cl.O | 60 ± 1 | 13 ± 1 | loss of water |